Computed reactions, easiest found (gas phase, electronic energies; products apart; machine-learned potential)

C=CCC(C)(C)/C(O)=C/O

| product | barrier (kcal/mol) | reaction energy (kcal/mol) |
|---|---|---|
| CC1(C)CCCC(O)C1=O | 42.3 ± 0.5 | -33.8 ± 0.4 |
| C[C@H]1CC(C)(C)C(=O)[C@H]1O | 44.0 ± 0.4 | -29.5 ± 0.4 |
| C=CCC(O)C(O)=C(C)C | 44.6 ± 0.4 | 0.7 ± 0.4 |
| C=CCC(C)(C)C(O)C=O | 62.6 ± 0.4 | -5.2 ± 0.4 |
| CC1(C)CCCO/C1=C\O | 64.6 ± 0.5 | -12.1 ± 0.4 |
| CC1=C(O)[C@H](O)C[C@H](C)C1 | 88.6 ± 2.0 | -24.6 ± 0.4 |
| CC1CC(C)(C)C(O)=C1O | 94.1 ± 0.4 | -20.7 ± 0.4 |

NC[C@H](C=S)[C@H](N)S

| product | barrier (kcal/mol) | reaction energy (kcal/mol) |
|---|---|---|
| NC[C@H](C=S)[C@H]([NH3+])[S-] | 29.3 ± 0.6 | 14.8 ± 0.6 |
| N=CC(C=S)CN.S | 44.6 ± 0.6 | 15.8 ± 0.6 |

C=C/N=C(\C)C(O)S

| product | barrier (kcal/mol) | reaction energy (kcal/mol) |
|---|---|---|
| C=C/[NH+]=C(\C)C(O)[S-] | 15.6 ± 0.6 | 15.0 ± 0.6 |
| C=CN[C@]1(C)S[C@@H]1O | 35.0 ± 0.6 | 3.3 ± 0.6 |
| C[C@]1([C@H](O)S)CC=N1 | 46.3 ± 0.6 | 7.8 ± 0.6 |
| C=C/N=C(\C)C=O.S | 53.5 ± 0.6 | 13.0 ± 0.6 |
| C/C=N/[C@]1(C)S[C@@H]1O | 54.7 ± 0.6 | -2.5 ± 0.6 |